Isomers, calculated energies in kcal/mol (electronic energies, gas phase; best shapes found; from a machine-learned potential, ±0.8 kcal/mol)

isomer,energy
C=c1/c(=C\O)c(Cl)c(C)n1Br,0.0
C=c1c(Cl)c(CO)c(=C)n1Br,3.3
C=C1C(Cl)C2=C(COC2)N1Br,12.6
C=C1C(Cl)=C2COC2(C)N1Br,31.1
OCC1=C(Cl)[C@@]23CC[C@]12N3Br,76.3